Calculated start, saddle point and product (gas phase, no zero-point energy; machine-learned potential, ±2 kJ/mol)

CN(O)CCC=N → CN1CCC(N)O1

Reactant (Å):
C -0.04 0.09 -2.35
N 0.05 0.35 -0.93
O -1.24 0.90 -0.58
C 0.18 -0.89 -0.17
C 0.60 -0.63 1.27
C -0.35 0.25 2.02
N -0.11 1.41 2.49
H -0.21 1.02 -2.87
H -0.86 -0.61 -2.59
H 0.90 -0.34 -2.69
H -1.02 1.66 -0.04
H -0.77 -1.45 -0.21
H 0.95 -1.49 -0.66
H 1.59 -0.17 1.27
H 0.67 -1.60 1.78
H -1.36 -0.14 2.16
H 0.86 1.66 2.28

Transition state (Å), 191 kJ/mol above it:
C -0.17 0.19 -2.22
N 0.15 0.30 -0.81
O -1.06 0.71 -0.14
C 0.41 -1.01 -0.22
C 0.53 -0.76 1.28
C -0.49 0.30 1.61
N -0.18 1.59 1.84
H -0.42 1.18 -2.60
H -1.01 -0.49 -2.40
H 0.71 -0.17 -2.74
H -0.70 1.65 0.65
H -0.43 -1.69 -0.42
H 1.32 -1.43 -0.65
H 1.52 -0.38 1.53
H 0.34 -1.67 1.85
H -1.47 -0.03 1.94
H 0.82 1.73 1.67

Product (Å), at -53 kJ/mol:
C -0.23 -0.04 -2.24
N 0.20 0.15 -0.88
O -1.00 0.53 -0.14
C 0.54 -1.11 -0.21
C 0.41 -0.72 1.26
C -0.58 0.45 1.23
N 0.02 1.65 1.73
H -0.56 0.92 -2.65
H -1.05 -0.76 -2.31
H 0.62 -0.39 -2.82
H -0.63 2.42 1.66
H -0.18 -1.89 -0.48
H 1.54 -1.42 -0.49
H 1.36 -0.38 1.67
H 0.05 -1.54 1.87
H -1.49 0.26 1.78
H 0.84 1.88 1.18

Bond lengths, start to saddle to product (Å; atoms in order): O3–H11 0.96, 1.28, 2.65; O3–C6 2.82, 1.89, 1.43; N7–H11 2.70, 1.30, 1.01


CCC(S)CC(C)(C)O → CC/C=C/C(C)(C)O.S (loss of hydrogen sulfide)

Reactant (Å):
C -0.11 -3.47 0.32
C 0.16 -2.09 0.90
C -0.38 -0.93 0.06
S -2.18 -1.04 -0.18
C 0.06 0.42 0.63
C 0.42 1.49 -0.40
C 0.86 2.75 0.32
C -0.69 1.80 -1.38
O 1.54 0.93 -1.10
H 0.37 -4.24 0.93
H -1.18 -3.68 0.28
H 0.29 -3.54 -0.69
H 1.24 -1.94 0.99
H -0.26 -2.01 1.91
H 0.02 -1.03 -0.95
H -2.50 -1.00 1.12
H 0.95 0.27 1.24
H -0.72 0.81 1.29
H 1.20 3.50 -0.39
H 0.03 3.18 0.89
H 1.68 2.53 1.01
H -0.37 2.59 -2.06
H -0.96 0.92 -1.97
H -1.59 2.14 -0.86
H 1.76 1.53 -1.83

Transition state (Å), 279 kJ/mol above it:
C -0.35 -3.41 0.33
C 0.36 -2.16 0.82
C 0.14 -0.95 -0.00
S -2.63 -0.54 0.36
C 0.22 0.36 0.51
C 0.56 1.50 -0.43
C 0.75 2.78 0.37
C -0.52 1.70 -1.50
O 1.79 1.12 -1.06
H -0.08 -4.27 0.94
H -1.43 -3.27 0.38
H -0.09 -3.63 -0.70
H 1.45 -2.32 0.79
H 0.13 -1.93 1.86
H -0.01 -1.09 -1.07
H -2.40 -1.13 1.54
H 0.66 0.43 1.50
H -1.02 0.36 0.68
H 1.01 3.60 -0.30
H -0.16 3.04 0.90
H 1.56 2.64 1.09
H -0.20 2.48 -2.19
H -0.67 0.79 -2.07
H -1.46 1.98 -1.05
H 2.05 1.82 -1.66

Product (Å), at 71 kJ/mol:
C -0.06 -3.25 0.35
C 0.61 -2.06 1.04
C 0.80 -0.90 0.11
S -3.36 -0.74 0.38
C 0.36 0.33 0.34
C 0.54 1.51 -0.57
C 1.23 2.64 0.18
C -0.82 1.97 -1.10
O 1.36 1.08 -1.66
H -0.16 -4.09 1.03
H -1.06 -2.98 -0.01
H 0.52 -3.57 -0.50
H 1.58 -2.38 1.43
H 0.02 -1.74 1.91
H 1.34 -1.10 -0.81
H -3.14 -1.55 1.42
H -0.18 0.55 1.26
H -2.05 -0.64 0.12
H 1.35 3.51 -0.47
H 0.63 2.95 1.04
H 2.20 2.31 0.53
H -0.71 2.86 -1.72
H -1.27 1.18 -1.70
H -1.50 2.21 -0.28
H 1.43 1.82 -2.27

Bond lengths, start to saddle to product (Å; atoms in order): C3–S4 1.83, 2.83, 4.17; C5–H18 1.09, 1.25, 2.60; S4–H18 2.79, 1.87, 1.34